Calculated relative energies of isomers, kcal/mol (electronic energies, gas phase; best shapes found; ±0.4 kcal/mol)

O=C=C(P)C=O  0.0
O=C[C@]12O[C@H]1P2  51.5
O=C=C1OC1P  57.8